Computed activation energies (electronic energies, gas phase; relative to separate molecules; closed-shell steps only; from a machine-learned potential)

{"reactant": "CC1=NCNS1.N=C=NO", "reactions_kcal_mol": [{"product": "CC1(C(=N)N=O)NCNS1", "barrier": 29, "error": 1, "type": "addition"}, {"product": "CC1(ON=C=N)NCNS1", "barrier": 29, "error": 1, "type": "addition"}, {"product": "C/C(N=C=NO)=N/CNS", "barrier": 47, "error": 1}, {"product": "CC1(C(=N)NO)N=CNS1", "barrier": 51, "error": 1, "type": "addition"}]}
{"reactant": "N#CC(N)=C=S.O=C=C=CCCl", "reactions_kcal_mol": [{"product": "N#CC(=[NH2+])C(=S)C([O-])=C=CCCl", "barrier": 13, "error": 1, "type": "addition"}]}
{"reactant": "NCC1(OP)CCOC1", "reactions_kcal_mol": [{"product": "NCC1=CCOC1.OP", "barrier": 63, "error": 1}, {"product": "NCC1=COCC1.OP", "barrier": 64, "error": 1}, {"product": "C=CC(CN)(CO)OP", "barrier": 80, "error": 1}, {"product": "NC[C@@H]1COC[C@@H]1OP", "barrier": 81, "error": 1}, {"product": "C=N.POC1CCOC1", "barrier": 108, "error": 1}]}
{"reactant": "C=C(C)OC1CCC=NC1", "reactions_kcal_mol": [{"product": "C1=CCN=CC1.CC(C)=O", "barrier": 48, "error": 1, "type": "loss of acetone"}, {"product": "C1=CN=CCC1.C=C(C)O", "barrier": 68, "error": 1}, {"product": "CC(=O)CC1CCC=NC1", "barrier": 72, "error": 2, "type": "[1,3] shift of a group"}, {"product": "C#CC.OC1CCC=NC1", "barrier": 82, "error": 1}]}
{"reactant": "C/C=C/C(O)CPN", "reactions_kcal_mol": [{"product": "C=C(O)/C=C/C.NP", "barrier": 61, "error": 1}, {"product": "CCCC(=O)CPN", "barrier": 72, "error": 1}, {"product": "CC=C=CCPN.O", "barrier": 81, "error": 1, "type": "loss of water"}, {"product": "CC[C@@H]1NPC[C@H]1O", "barrier": 86, "error": 1}, {"product": "C/C=C/C=O.CPN", "barrier": 89, "error": 1}]}
{"reactant": "C=C(SN)/C(C)=N\\C", "reactions_kcal_mol": [{"product": "C=N/C(C)=C(\\C)SN", "barrier": 36, "error": 1, "type": "[1,5] hydrogen shift"}]}